Calculated reactions (electronic energies, gas phase; relative to separate molecules; closed-shell steps only; from a machine-learned potential)

Start: N#CCCC(Cl)Cl

| product | barrier (kcal/mol) |
|---|---|
| Cl.N#CC/C=C\Cl | 61.3 ± 0.5 |
| Cl.N#CC/C=C/Cl | 63.4 ± 0.5 |
| Cl.N#C[C@H]1C[C@H]1Cl | 77.7 ± 0.5 |
| C=C(Cl)Cl.C=C=N | 77.8 ± 0.5 |
| N#CCC(Cl)CCl | 84.9 ± 0.6 |
| N=C=CCC(Cl)Cl | 93.1 ± 0.5 |
| N=C1CC1C(Cl)Cl | 108.9 ± 0.5 |

Start: FCCCC([SiH3])Cl

| product | barrier (kcal/mol) |
|---|---|
| FCCCC[SiH2]Cl | 50.4 ± 0.5 |
| Cl.FCC/C=C/[SiH3] | 57.4 ± 0.5 |
| C=CCC([SiH3])Cl.F | 62.4 ± 0.5 |
| CCCC(Cl)[SiH2]F | 66.6 ± 0.5 |
| Cl.FCCCC=[SiH2] | 71.3 ± 0.5 |
| ClC1CCC[SiH2]1.F | 85.2 ± 0.5 |

Start: C[C@@]12[C@H]([C@H]1Cl)[C@H]2Cl

| product | barrier (kcal/mol) |
|---|---|
| C[C@@]1(Cl)C=C[C@H]1Cl | 41.4 ± 0.5 |

Start: C=C(OC(C)F)/C(Br)=C\Cl

| product | barrier (kcal/mol) |
|---|---|
| C=CF.CC(=O)/C(Br)=C\Cl | 55.5 ± 0.7 |
| C=COC(=C)/C(Br)=C\Cl.F | 57.7 ± 0.7 |
| C=C=C(Br)CCl.CC(=O)F | 59.8 ± 0.7 |
| C/C(F)=[O+]\[C-](C)/C(Br)=C\Cl | 65.0 ± 0.7 |
| C=C=C(Br)C(F)Cl.CC=O | 66.8 ± 0.7 |
| C=C1O[C@](C)(F)[C@]1(Br)CCl | 97.7 ± 0.7 |

Start: C=C(C)CCC(Cl)Cl

| product | barrier (kcal/mol) |
|---|---|
| C=C(C)C/C=C/Cl.Cl | 59.3 ± 0.6 |
| C=C(C)C/C=C\Cl.Cl | 60.6 ± 0.6 |
| C=C1CCC(Cl)C1.Cl | 62.9 ± 0.6 |
| CC1(C)CCC1(Cl)Cl | 86.6 ± 0.6 |
| CC1CCC(Cl)(Cl)C1 | 100.8 ± 0.6 |

Start: C=[N+]=C=C(C)[O-].Sc1cs[nH][nH][nH]1

| product | barrier (kcal/mol) |
|---|---|
| C=NC(Sc1cs[nH][nH][nH]1)C(C)=O | 15.2 ± 0.9 |

Start: C=CC1(N)CCNC1

| product | barrier (kcal/mol) |
|---|---|
| C=C[C-]([NH3+])CCN=C | 66.7 ± 0.6 |
| C[C@H]1[C@@H]2NCC[C@]12N | 74.3 ± 2.1 |
| C=CC1(N)[CH-]C[NH2+]C1 | 75.2 ± 0.6 |
| C=CC1([NH3+])[CH-]NCC1 | 75.5 ± 0.6 |
| C=CC(=N)CNCC | 96.5 ± 0.6 |
| C=CC(=N)CCNC | 98.1 ± 0.6 |
| C=C.N=C1CCNC1 | 102.9 ± 0.6 |

Start: C=C(CO)CC([O-])c1ccccc1

| product | barrier (kcal/mol) |
|---|---|
| OC[C-]1COC(c2ccccc2)C1 | 34.9 ± 0.5 |
| C=C([CH-]C(O)c1ccccc1)CO | 48.4 ± 0.6 |
| C=C(/C=C\[O-])CO.c1ccccc1 | 58.2 ± 0.6 |